Calculated reactions (electronic energies, gas phase)

CPC(C)(C)C(C)CSCO
1. C=O.CPC(C)(C)C(C)CS; barrier 52.6 ± 0.8 kcal/mol  (loss of formaldehyde)
2. C=C(C)C(C)(C)PC.OCS; barrier 78.0 ± 0.8 kcal/mol
3. C.C/P=C(\C)C(C)CSCO; barrier 85.6 ± 2.2 kcal/mol  (loss of methane)
4. CCCSCO.CP=C(C)C; barrier 87.1 ± 0.8 kcal/mol